Computed reactions and their energies (gas phase, no zero-point energy; reactants and products apart)

# C=CC(C)(O)S.C=CC(F)C=S

| product | reaction energy (kJ/mol) |
|---|---|
| C=C/C(F)=C/SCCC(C)(O)S | -126 ± 4 |
| CC(O)(S)CCC/C=C(/F)C=S | -127 ± 4 |
| C[C@H](C/C=C(\F)C=S)[C@](C)(O)S | -129 ± 4 |
| CC(O)(S)CCC/C=C(\F)C=S | -136 ± 4 |


# C[C@H]1[C@H]2COO[C@@H]12

| product | reaction energy (kJ/mol) |
|---|---|
| CC(C=O)CC=O | -326 ± 1 |
| C/C=C\C=O.C=O | -199 ± 1 |
| C[C@H](C=O)[C@H]1CO1 | -227 ± 1 |